Calculated reactions (gas phase, electronic energies; products apart; closed-shell steps only; from a machine-learned potential, ±0.6 kcal/mol)

reactant: OC[CH:1]([OH:2])[NH:3]N1CC1
product: C1CN1[NH2:3].OC[CH:1]=[O:2]
bonds: broken C1–N3, O2–H4; formed N3–H4
barrier: 41 kcal/mol
reaction energy: +18 kcal/mol

reactant: OC[CH:1]([OH:2])[NH:3]N1CC1
product: OC/[CH:1]=[N:3]\N1CC1.[OH2:2]
bonds: broken C1–O2, N3–H4; formed O2–H4
barrier: 60 kcal/mol
reaction energy: +12 kcal/mol

reactant: OC[CH:1]([OH:2])[NH:3]N1CC1
product: OC/[CH:1]=[N:3]/N1CC1.[OH2:2]
bonds: broken C1–O2, N3–H4; formed O2–H4
barrier: 62 kcal/mol
reaction energy: +12 kcal/mol

reactant: O[CH2:1][CH:2](O)[NH:3]N1CC1
product: C1CN1[NH2:3].O/[CH:1]=[CH:2]\O
bonds: broken C1–H4, C2–N3; formed N3–H4
barrier: 76 kcal/mol
reaction energy: +26 kcal/mol